[1,4] hydrogen shift, calculated (gas phase, electronic energies; closed-shell steps only)

(reaction energy, barrier; kcal/mol)
COC1=C(F)CC=C1O | C=[O+][C-]1C(O)=CCC1F | +40.0 ± 2.1 | 84.0 ± 2.1
C=C(C)COC#CC | C=C(C)/C=[O+]/[C-]=C/C | +32.5 ± 2.0 | 60.6 ± 0.3
C[C@H]1C[C@](F)(N=S)O1 | CC1=[O+]C(F)(N[S-])C1 | +21.9 ± 2.1 | 49.7 ± 2.1
CC#C/N=N\CCO | CC#C/N=[NH+]\CC[O-] | +48.5 ± 0.6 | 50.0 ± 0.6
CCN(C)/C(N)=C/N | CCN(C)/C([NH3+])=C/[NH-] | +39.3 ± 0.6 | 39.6 ± 0.6
C=NCC(=C=C=NO)C(C)=O | C=NC/C(C=C=[N+]=O)=C(\C)[O-] | -19.3 ± 0.8 | 56.7 ± 0.8
C=C(NS)SC(C)(C)OC | COC(C)(C)S/C(C)=[NH+]/[S-] | -2.8 ± 0.7 | 31.2 ± 0.8
C/C=C(/SC)C(=O)NO | CCC(=[S+]/C)/C([O-])=N/O | +22.6 ± 0.6 | 47.8 ± 0.6
CN=C=C=C([SiH3])CO | C=N[C]/C=C(/[SiH3])CO | +7.2 ± 0.6 | 53.2 ± 0.7
O=C(Cl)C1=NC(=S)COC1 | O/C(Cl)=C1\C=[O+]CC([S-])=N1 | +31.1 ± 2.1 | 60.1 ± 0.7